Calculated relative energies of isomers, kJ/mol (gas phase, electronic energies; best shapes found)

| isomer | energy |
|---|---|
| CC#CC=[N+]=[N-] | 0 |
| C=C=C=CN=N | 75 ± 2 |
| CC1=C=CN=N1 | 176 ± 9 |

| isomer | energy |
|---|---|
| CN1CC1(C)C=N | 0 |
| CC1=CNN(C)C1 | 7 ± 2 |
| CC1=C[NH2+]N(C)[CH-]1 | 231 ± 2 |

| isomer | energy |
|---|---|
| C=C=CC(C)(F)SCC=O | 0 |
| C#C[C@H]1OCCS[C@@]1(C)F | 2 ± 3 |
| C#C[C@@H](OCC=S)[C@H](C)F | 88 ± 3 |
| C=C=COCCSC(=C)F | 93 ± 3 |

| isomer | energy |
|---|---|
| CN[C@H](N)[C@@H]1N=C(F)ON1 | 0 |
| CN[C@@H]1N[C@@]2(F)N[C@@H]1NO2 | 14 ± 3 |
| CN[C@H](N)[C@H]1[N-]OC(F)=[NH+]1 | 159 ± 3 |